Computed reactions and barriers (electronic energies, gas phase; reactants and products apart; closed-shell steps only)

O[CH2:2]C=C=C=CC=[CH2:1]>>O/[CH:2]=C\C#C/C=C\[CH3:1]
broken C2–H3; formed C1–H3
activation energy 40 ± 1 kcal/mol; energy change -19 ± 1 kcal/mol

OC[CH:2]=C=C=CC=[CH2:1]>>OC[CH:2]1C#CC=C[CH2:1]1
formed C1–C2
activation energy 48 ± 1 kcal/mol; energy change +17 ± 1 kcal/mol

C=CC=C=C=[CH:1][CH2:2][OH:3]>>C=CC=C=C=[CH2:1].[CH2:2]=[O:3]
broken C1–C2, O3–H4; formed C1–H4
activation energy 64 ± 2 kcal/mol; energy change +20 ± 1 kcal/mol

C=CC=C=[C:1]=[CH:2]C[OH:3]>>C=CC=C=[CH:1][CH:2]1C[O:3]1
broken O3–H4; formed C1–H4, C2–O3
activation energy 73 ± 1 kcal/mol; energy change +5 ± 1 kcal/mol

C=CC=C=C=[CH:1][CH2:2][OH:3]>>C=CC=C=C=[C:1]=[CH2:2].[OH2:3]
broken C1–H4, C2–O3; formed O3–H4
activation energy 73 ± 1 kcal/mol; energy change +19 ± 1 kcal/mol

C=[CH:1]C=C=C=[CH:2]CO>>C=[C:1]=CC#C[CH2:2]CO
broken C1–H3; formed C2–H3
activation energy 74 ± 1 kcal/mol; energy change +5 ± 1 kcal/mol

---

CCN(C)C[O:1]/[C:2](=C\O)[PH2:3]>>CCN(C)C[OH:1].OC=[C:2]=[PH:3]
broken O1–C2, P3–H4; formed O1–H4
activation energy 59 ± 1 kcal/mol; energy change +26 ± 1 kcal/mol

C[CH2:1][N:2](C)[CH2:3]O/C(P)=C\O>>C/[CH:1]=[N:2]/C.O/C=C(/P)O[CH3:3]
broken C1–H4, N2–C3; formed C3–H4
activation energy 86 ± 2 kcal/mol; energy change +14 ± 1 kcal/mol

---

C=C1C(=O)C[C:2]([CH2:3]N)=[CH:1]1>>C=C1C(=O)C[C@H:2]2[C@@H:1]1[C@H:3]2N
broken C3–H4; formed C1–C3, C2–H4
activation energy 66 ± 2 kcal/mol; energy change +9 ± 1 kcal/mol

C=C1C=[C:1]([CH2:2][NH2:3])CC1=O>>C=C1C=[CH:1]CC1=O.[CH2:2]=[NH:3]
broken C1–C2, N3–H4; formed C1–H4
activation energy 109 ± 1 kcal/mol; energy change +25 ± 1 kcal/mol

---

CCN(C)/[C:1](F)=C/[O:2][CH:3](N)[CH3:4]>>CCN(C)[CH:1](F)C=[O:2].N[CH:3]=[CH2:4]
broken O2–C3, C4–H5; formed C1–H5
activation energy 43 ± 1 kcal/mol; energy change +11 ± 1 kcal/mol

CCN(C)/C(F)=C/[O:1][CH:2](N)[CH3:3]>>CCN(C)/C(F)=C/[OH:1].N[CH:2]=[CH2:3]
broken O1–C2, C3–H4; formed O1–H4
activation energy 48 ± 1 kcal/mol; energy change +19 ± 1 kcal/mol

CC(N)O/[CH:4]=C(\F)[N:3](C)[CH2:2][CH3:1]>>CC(N)O[CH2:4]/C(F)=[N:3]\C.[CH2:1]=[CH2:2]
broken C1–H5, C2–N3; formed C4–H5
activation energy 57 ± 1 kcal/mol; energy change +15 ± 1 kcal/mol

---

C=[C:1]=[C:2]=C(Cl)Cl.O=C(Cl)[C:4]1=[N:5][S:3]1>>C=[C:1]1[C:2](=C(Cl)Cl)[S:3]1.O=C(Cl)[C:4]#[N:5]
broken S3–C4, S3–N5; formed C1–S3, C2–S3
activation energy 5 ± 1 kcal/mol; energy change -43 ± 1 kcal/mol

---

CC[C:1](CC#CCl)([NH2:2])[NH2:3]>>CC[C:1](CC#CCl)=[NH:3].[NH3:2]
broken C1–N2, N3–H4; formed N2–H4
activation energy 58 ± 1 kcal/mol; energy change +13 ± 1 kcal/mol

C[CH2:1]C(N)(CC#CCl)[NH2:2]>>C[CH-:1]C(N)(CC#CCl)[NH3+:2]
broken C1–H3; formed N2–H3
activation energy 74 ± 1 kcal/mol; energy change +72 ± 1 kcal/mol

C[CH2:1][C:2](N)(CC#CCl)[NH2:3]>>C[CH3:1].N[C:2](CC#CCl)=[NH:3]
broken C1–C2, N3–H4; formed C1–H4
activation energy 92 ± 1 kcal/mol; energy change +10 ± 1 kcal/mol

---

C=C(CCl)[PH:1]C.O=c1o[c:2](=[O:3])c(=O)os1>>C=C(CCl)[P:1](C)[C:2]1([OH:3])OC(=O)SOC1=O
broken P1–H4; formed P1–C2, H4–O3
activation energy 24 ± 1 kcal/mol; energy change -20 ± 1 kcal/mol

CPC(=[CH2:1])[CH2:2]Cl.O=c1os[c:4](=[O:3])oc1=O>>CP/C([CH2:1][C:4]1([OH:3])OC(=O)C(=O)OS1)=[CH:2]\Cl
broken C2–H5; formed C1–C4, H5–O3
activation energy 28 ± 1 kcal/mol; energy change -14 ± 1 kcal/mol

CP[C:2](CCl)=[CH2:1].O=c1oc(=[O:3])c(=[O:4])os1>>CP[C:2]1(CCl)[CH2:1][O:3]C2=C(OSC(=O)O2)[O:4]1
formed C1–O3, C2–O4
activation energy 44 ± 1 kcal/mol; energy change +6 ± 1 kcal/mol

C=C(CCl)[PH:1]C.O=c1os[c:3](=[O:2])oc1=O>>C=C(CCl)[P:1](C)[O:2][CH:3]1OC(=O)C(=O)OS1
broken P1–H4; formed P1–O2, H4–C3
activation energy 52 ± 1 kcal/mol; energy change -21 ± 1 kcal/mol

---

CC1=C[CH:1]2NC(=C(F)[NH:2]2)C1>>CC1=C[CH:1]=[NH+][C-](C(F)=[NH:2])C1
broken C1–N2
activation energy 14 ± 1 kcal/mol; energy change -32 ± 1 kcal/mol

CC1=CC2N[C:3](=[C:2](F)[NH:1]2)C1>>CC1=C[C@@H]2N[C@:3]3(C1)[N:1]2[C@H:2]3F
broken N1–H4; formed N1–C3, C2–H4
activation energy 65 ± 2 kcal/mol; energy change +24 ± 1 kcal/mol

CC1=CC2NC(=[C:2]([F:3])[NH:1]2)C1>>CC1=CC2NC(=[C:2]=[N:1]2)C1.[FH:3]
broken N1–H4, C2–F3; formed F3–H4
activation energy 82 ± 1 kcal/mol; energy change +57 ± 2 kcal/mol

CC1=CC2N[C:1](F)=C(C1)[NH:2]2>>CC1=C[C@H]2N[C@@H:1](F)C(=[N:2]2)C1
broken N2–H3; formed C1–H3
activation energy 84 ± 2 kcal/mol; energy change +3 ± 1 kcal/mol

---

CCC1C[CH2:3][CH2:4]1.NC([NH2:1])=[CH:2]C=O>>CC[C@H](C[CH2:3][C@@H:2](C=O)C(N)=[NH:1])[CH3:4]
broken N1–H5, C3–C4; formed C2–C3, H5–C4
activation energy 90 ± 2 kcal/mol; energy change -20 ± 1 kcal/mol

---

CC[C@]1(O)CC[O:1][C@H:2]1[CH3:3]>>CCC(O)(CC[OH:1])[CH:2]=[CH2:3]
broken O1–C2, C3–H4; formed O1–H4
activation energy 70 ± 1 kcal/mol; energy change +13 ± 1 kcal/mol

C[C@@H]1OCC[C@:2]1([CH2:1]C)[OH:3]>>CC1OCC/[C:2]1=[CH:1]\C.[OH2:3]
broken C1–H4, C2–O3; formed O3–H4
activation energy 71 ± 1 kcal/mol; energy change +15 ± 1 kcal/mol

CC[C@@:1]1([OH:2])[C@H](C)OC[CH2:3]1>>CC[C:1](C(C)OC[CH3:3])=[O:2]
broken C1–C3, O2–H4; formed C3–H4
activation energy 85 ± 1 kcal/mol; energy change +7 ± 1 kcal/mol

C[C@@H]1OCC[C@:2]1([CH2:1]C)[OH:3]>>CC1OCC[C:2]1=[O:3].C[CH3:1]
broken C1–C2, O3–H4; formed C1–H4
activation energy 89 ± 1 kcal/mol; energy change +12 ± 1 kcal/mol

CC[C@:1]1([OH:2])CCO[C@H:3]1C>>CC[C:1](CCO[CH2:3]C)=[O:2]
broken C1–C3, O2–H4; formed C3–H4
activation energy 89 ± 1 kcal/mol; energy change +6 ± 1 kcal/mol

---

BC(C1=[CH:2]C1)=[CH2:1].CC[c:3]1onn[cH:4]1>>BC1=C2C[C@@H:2]2[C@@:3]2(CC)ON=N[C@H:4]2[CH2:1]1
formed C1–C4, C2–C3
activation energy 26 ± 1 kcal/mol; energy change -31 ± 1 kcal/mol

---

CC#CC(CC[NH2:3])[C:1](=O)[OH:2]>>CC#CC1CC[NH:3][C:1]1=O.[OH2:2]
broken C1–O2, N3–H4; formed C1–N3, O2–H4
activation energy 42 ± 1 kcal/mol; energy change +1 ± 1 kcal/mol

C[C:4]#C[CH:1](CCN)[C:2](=O)[OH:3]>>C[CH:4]=C=[CH:1]CCN.O=[C:2]=[O:3]
broken C1–C2, O3–H5; formed C4–H5
activation energy 43 ± 1 kcal/mol; energy change -4 ± 1 kcal/mol

C[C:3]#[C:2][CH:1](CCN)C(=O)O>>C[C:3]1=[CH:2][C:1]1(CCN)C(=O)O
broken C1–H4; formed C1–C3, C2–H4
activation energy 71 ± 1 kcal/mol; energy change +14 ± 1 kcal/mol

CC#C[CH:1](CCN)[C:2](=O)[OH:3]>>CC#C[CH2:1]CCN.O=[C:2]=[O:3]
broken C1–C2, O3–H4; formed C1–H4
activation energy 77 ± 1 kcal/mol; energy change -7 ± 1 kcal/mol